Lowest calculated barriers found (gas phase, electronic energies; reactants and products apart; ±3 kJ/mol)

N#CCC(N)O.NC1CBCS1
- N[C@@H](O)C/C=N\B1CS[C@@H](N)C1: activation energy 63 kJ/mol, ΔE -134 kJ/mol  (addition)
- N=C(C[C@@H](N)O)N[C@H]1CBCS1: activation energy 247 kJ/mol, ΔE -59 kJ/mol  (addition)
- N=C=CC(N)O.NC1CBCS1: activation energy 263 kJ/mol, ΔE 119 kJ/mol  (hydrogen shift, carried by another molecule)
- N=C(C[C@@H](N)O)[C@]1(N)CBCS1: activation energy 403 kJ/mol, ΔE -41 kJ/mol  (addition)

---

C=C=C(O)C(C)(C)[SiH]1CC1
- C=CC(=O)C(C)(C)[SiH]1CC1: activation energy 191 kJ/mol, ΔE -104 kJ/mol  ([1,3] hydrogen shift)
- C=C(C)[SiH]1CC1.CC#CO: activation energy 258 kJ/mol, ΔE 135 kJ/mol
- C=C=C(O)C(C)(C)[SiH2]C=C: activation energy 265 kJ/mol, ΔE -35 kJ/mol
- CC#CO.CC(C)=[Si]1CC1: activation energy 340 kJ/mol, ΔE 254 kJ/mol
- C=C=C(O[SiH]1CC1)C(C)C: activation energy 345 kJ/mol, ΔE -93 kJ/mol